Calculated reactions, lowest barriers found (gas phase, electronic energies; reactants and products apart; closed-shell steps only; machine-learned potential)

C=P(C)(C)C.N#C/C=C\CO

| product | barrier (kJ/mol) | reaction energy (kJ/mol) |
|---|---|---|
| CP(C)(C)(C)/C(C#N)=C/CO | 57 ± 3 | -13 ± 3 |


C=P(C)(C)C.CC/C=C/C#N

| product | barrier (kJ/mol) | reaction energy (kJ/mol) |
|---|---|---|
| CCC1CP(C)(C)(C)C1C#N | 34 ± 3 | -75 ± 3 |
| C=P(C)(C)CC(=N)/C=C/CC | 80 ± 3 | -25 ± 3 |


C=P(C)(C)C.N#C/C=C\B(O)O

| product | barrier (kJ/mol) | reaction energy (kJ/mol) |
|---|---|---|
| CP1(C)(C)CC(B(O)O)C1C#N | 69 ± 4 | -48 ± 4 |


C=P(C)(C)C.N#C/C=C\CCl

| product | barrier (kJ/mol) | reaction energy (kJ/mol) |
|---|---|---|
| CP1(C)(C)CC(CCl)C1C#N | 28 ± 3 | -88 ± 3 |
| C=P(C)(C)CC(=N)/C=C\CCl | 383 ± 3 | -28 ± 3 |


C=P(C)(C)C.N#C/C=C\C1CC1

| product | barrier (kJ/mol) | reaction energy (kJ/mol) |
|---|---|---|
| CP(C)(C)(C)/C(C#N)=C/C1CC1 | 76 ± 4 | +4 ± 4 |


N#C/C=C\Oc1ccccc1.O=[N+]([O-])O

| product | barrier (kJ/mol) | reaction energy (kJ/mol) |
|---|---|---|
| N#C[C@@H]1ON(O)O[C@@H]1Oc1ccccc1 | 141 ± 4 | -14 ± 4 |
| N#C/C=C\OC1=CC=C[C@@H]2ON(O)O[C@H]12 | 194 ± 4 | +101 ± 5 |
| N#C/C=C\O[C@@]12C=CC=C[C@@H]1O2.O=NO | 259 ± 9 | +54 ± 4 |


CP(C)/C=C\C#N.O=[N+]([O-])O

| product | barrier (kJ/mol) | reaction energy (kJ/mol) |
|---|---|---|
| CP(C)/C=C\C1=NON(O)O1 | 204 ± 3 | +105 ± 3 |
| CP(C)/C=C\C#[N+][O-].O=NO | 346 ± 3 | +103 ± 3 |


C=[N+](C)[O-].N#C/C=C/CCl

| product | barrier (kJ/mol) | reaction energy (kJ/mol) |
|---|---|---|
| CN1CN=C(/C=C/CCl)O1 | 53 ± 3 | -105 ± 3 |


C=[N+](C)[O-].CC(=O)N/C=C/C#N

| product | barrier (kJ/mol) | reaction energy (kJ/mol) |
|---|---|---|
| CC(=O)N[C@@H]1ON(C)C[C@H]1C#N | 36 ± 4 | -120 ± 4 |
| C/C(=[NH+]/C=C/C#N)O[O-].C=NC | 330 ± 4 | +279 ± 4 |


C=CC/C=C/C#N.C=[N+](C)[O-]

| product | barrier (kJ/mol) | reaction energy (kJ/mol) |
|---|---|---|
| C=CC[C@@H]1ON(C)C[C@H]1C#N | 49 ± 3 | -126 ± 3 |


C=[N+](C)[O-].C[Si](C)(C)/C=C/C#N

| product | barrier (kJ/mol) | reaction energy (kJ/mol) |
|---|---|---|
| CN1C[C@@H](C#N)[C@H]([Si](C)(C)C)O1 | 53 ± 4 | -113 ± 4 |
| CN1CN=C(/C=C/[Si](C)(C)C)O1 | 58 ± 4 | -103 ± 4 |
| C=NC.C[Si](C)(C)/C=C/C#[N+][O-] | 300 ± 4 | +86 ± 4 |


C#C/C=C\C#N.C=[N+](C)[O-]

| product | barrier (kJ/mol) | reaction energy (kJ/mol) |
|---|---|---|
| CN1CC=C(/C=C\C#N)O1 | 47 ± 3 | -201 ± 3 |